Easiest reactions found, calculated (gas phase, no zero-point energy; from a machine-learned potential, ±0.3 kcal/mol)

{"reactant": "C1=C2[CH-][NH+]12", "reactions_kcal_mol": [{"product": "C#CC=N", "reaction_energy": -93.9, "barrier": 8.7}]}